Computed reactant, transition state and product (electronic energies, gas phase; ±0.02 eV)

NC(O)C(=O)C(=O)Br → [Br-].[NH2+]=CC(=O)C(=O)O (loss of bromide)

Start (Å)
N 1.5 0.4 -0.7
C 0.4 0.7 0.2
O 0.6 -0.0 1.4
C -0.9 0.3 -0.4
O -1.6 1.0 -1.1
C -1.4 -1.1 -0.0
O -2.3 -1.4 0.7
Br -0.4 -2.5 -1.0
H 2.3 0.8 -0.4
H 1.6 -0.6 -0.9
H 0.4 1.7 0.4
H 0.1 0.4 2.1

Saddle point (Å), 1.29 eV above the start
N 1.6 0.4 -0.6
C 0.4 0.7 0.0
O 0.1 -0.4 1.3
C -0.9 0.3 -0.5
O -1.6 0.8 -1.4
C -1.3 -0.8 0.5
O -2.2 -1.2 1.1
Br -0.1 -2.2 -1.0
H 2.4 0.8 -0.3
H 1.6 -0.4 -1.1
H 0.4 1.6 0.5
H -0.2 0.0 2.1

Product (Å), +0.19 eV from the start
N 1.6 0.4 -0.8
C 0.6 1.0 -0.3
O -0.3 -0.5 1.8
C -0.8 0.4 -0.3
O -1.6 0.8 -1.1
C -1.3 -0.5 0.9
O -2.3 -1.0 1.0
Br 0.3 -2.2 -1.2
H 2.5 0.9 -0.8
H 1.4 -0.7 -1.1
H 0.6 2.0 0.0
H -0.5 -1.1 2.5

Bond lengths, start to saddle to product (Å; atoms in order): C2-O3 1.42, 1.79, 2.69; C6-Br8 1.96, 2.42, 3.05; O3-C6 2.73, 1.64, 1.35